Isomers, calculated energies in kcal/mol (gas phase, no zero-point energy; best shapes found)

| isomer | energy |
|---|---|
| C=C=C(Br)CC(=C)[SiH2]F | 0.0 |
| C=C1CC(F)(Br)C(=C)[SiH2]1 | 15.5 ± 0.6 |
| C=C=C(F)CC(=C)[SiH2]Br | 17.9 ± 0.6 |
| C=C1C[C@@](F)(Br)[C@@H]2C[Si@H]12 | 22.4 ± 0.6 |
| C=C1[Si@@H]2C[C@@H]2C[C@@]1(F)Br | 26.7 ± 0.6 |

| isomer | energy |
|---|---|
| CC/C=C1/SC(=S)OCC1=O | 0.0 |
| C=CC1=C(OC)COC(=S)S1 | 20.0 ± 0.8 |
| COC12CC=C1SC(=S)OC2 | 31.1 ± 0.8 |

| isomer | energy |
|---|---|
| Cl/C=C/CCl | 0.0 |
| C=CC(Cl)Cl | 2.2 ± 0.3 |
| Cl[C@@H]1C[C@H]1Cl | 8.6 ± 0.3 |

| isomer | energy |
|---|---|
| N#C/C=C/CCl | 0.0 |
| C=CC(Cl)C#N | 6.5 ± 0.4 |
| N=C=C/C=C\Cl | 21.8 ± 0.4 |
| N=C=C=CCCl | 39.1 ± 0.4 |
| N=C1C=C1CCl | 48.1 ± 0.4 |

| isomer | energy |
|---|---|
| O=C=CCC1CC(=O)C=CO1 | 0.0 |
| O=C1C/C=C/C=C(/O)C(=O)C1 | 0.5 ± 0.5 |
| O=C1CC2=C(O)C=CC(C1)O2 | 10.8 ± 0.5 |
| C=CC/C=C(/O)C(=O)C=C=O | 11.9 ± 0.5 |
| O=C1C=C2OC(CC=C2O)C1 | 16.2 ± 0.5 |
| O=C1C[C@@H]2C[C@H]3C(=O)[C@@]3(C1)O2 | 20.2 ± 0.5 |
| C=CC(O)=C=CC(=O)CC=O | 28.4 ± 0.5 |
| O=C1[C@@H]2C3=C(O)CC[C@H](O3)[C@H]12 | 48.6 ± 0.5 |

| isomer | energy |
|---|---|
| C=C1PC(BCl)O/C1=C\C | 0.0 |
| CC1C=C2P[BH-](Cl)C[O+]=C21 | 23.5 ± 0.7 |
| CC1CC2=C1[O+]=C[BH-](Cl)P2 | 25.7 ± 0.7 |

| isomer | energy |
|---|---|
| CNC1=C=C=CC[SiH2]N1 | 0.0 |
| CN=C=C=C=CC[SiH2]N | 5.4 ± 0.7 |
| CNC#CC#CC[SiH2]N | 6.3 ± 0.6 |
| CNC=C=C=C1C[SiH]1N | 13.8 ± 0.6 |
| CN1C=C1C#CC[SiH2]N | 44.0 ± 0.6 |

| isomer | energy |
|---|---|
| C/C(C=N)=C/N | 0.0 |
| CC(C=N)C=N | 8.5 ± 0.4 |
| C[C@@H]1C=N[C@@H]1N | 18.7 ± 0.4 |

| isomer | energy |
|---|---|
| CC(F)(P)CCC(=O)F | 0.0 |
| C[C@@]1(F)CC[C@](O)(F)P1 | 2.0 ± 0.6 |
| CC(F)C/C=C(/F)OP | 19.5 ± 0.6 |
| CC(F)(P)C/C=C(\O)F | 21.0 ± 0.6 |

| isomer | energy |
|---|---|
| CB(O)N=C=O | 0.0 |
| CB(O)OC#N | 20.0 ± 0.4 |
| OB1CN[C]O1 | 41.0 ± 0.4 |